Calculated relative energies of isomers, kcal/mol (gas phase, no zero-point energy; best shapes found)

| isomer | energy |
|---|---|
| C=C(O)N(CC)C(C)=O | 0.0 |
| C=C(O)N(CC)C(=C)O | 23.8 ± 0.6 |
| C=C([O-])/[N+](CC)=C(\C)O | 28.5 ± 0.6 |

| isomer | energy |
|---|---|
| C=C1C(=O)C/C1=C(/C)Br | 0.0 |
| C=C1C(=C=O)CC1(C)Br | 6.8 ± 0.6 |
| CC1(Br)CC2=C1CC2=O | 35.0 ± 0.6 |
| CC1(Br)CC2=C1C=C2O | 78.9 ± 0.6 |
| C[C@@]1(Br)C=C2[C@]13C[C@@]23O | 98.2 ± 0.6 |

| isomer | energy |
|---|---|
| Cc1onc2c1CCO2 | 0.0 |
| C=C=C1CCO/C1=N/O | 34.8 ± 0.6 |
| C=CC1=C(N=O)OCC1 | 34.8 ± 2.1 |
| C=C=C1CCO/C1=[NH+]/[O-] | 47.1 ± 0.7 |
| C=C=C1CCOC1N=O | 53.9 ± 0.6 |
| C=C1[OH+][N-]C2=C1CCO2 | 68.0 ± 0.7 |

| isomer | energy |
|---|---|
| CC(=O)C(C)C/C=P/N | 0.0 |
| C/C=C(\C)O/C(C)=P\N | 19.6 ± 0.6 |
| C/C=C(\C)OC1CP1N | 23.8 ± 0.6 |

| isomer | energy |
|---|---|
| CN1CCCC=C1C(O)F | 0.0 |
| CN1CCCC[C@@]12O[C@@H]2F | 11.4 ± 0.7 |
| C=CCC/C(=N/C)C(O)F | 17.9 ± 0.7 |

| isomer | energy |
|---|---|
| C/N=C1/C=CC(N)C1 | 0.0 |
| C/N=C1\C=CC(N)C1 | 1.3 ± 0.6 |
| CN1C/C1=C\C=C\N | 40.3 ± 0.6 |
| CN1C[C@@]12C=C[C@@H]2N | 46.8 ± 0.6 |
| NC/C=C\C12CN1C2 | 48.2 ± 0.6 |
| CN1C=C1/C=C\CN | 73.5 ± 0.6 |

| isomer | energy |
|---|---|
| O=CNCC(=O)C=O | 0.0 |
| C/N=C/OC(=O)C=O | 14.5 ± 0.6 |
| O=CC(=O)OC1CN1 | 27.7 ± 0.6 |

| isomer | energy |
|---|---|
| NC1CCN(C(=O)O)S1 | 0.0 |
| CCN(SC=N)C(=O)O | 7.0 ± 0.7 |
| N=CCCN(S)C(=O)O | 13.6 ± 0.6 |
| OC1(O)NC2CCN1S2 | 16.9 ± 0.6 |
| N/C=C/C[NH+]([S-])C(=O)O | 35.1 ± 0.7 |

| isomer | energy |
|---|---|
| CB1CN=CCC1C | 0.0 |
| CB1C=NCCC1C | 1.6 ± 0.6 |
| [C-]#[N+]CB(C)C(C)C | 14.9 ± 0.6 |
| CBC/N=C\C=C/C | 27.4 ± 0.6 |
| C=CC/C=N\CBC | 30.6 ± 0.6 |
| CB1CN[C]CC1C | 34.0 ± 0.6 |
| C=BC/N=C\CCC | 46.1 ± 0.6 |

| isomer | energy |
|---|---|
| CNC1CCCO1 | 0.0 |
| CCCO/C=N/C | 3.2 ± 0.5 |
| CNCCCC=O | 3.4 ± 0.5 |
| C/N=C/CCCO | 5.2 ± 0.5 |
| C=CCC(O)NC | 9.2 ± 0.5 |
| C/N=C\CCCO | 10.3 ± 0.5 |